Calculated reactions and barriers (gas phase, electronic energies; reactants and products apart; closed-shell steps only; from a machine-learned potential)

reactant: CC(=[NH:1])[CH2:2][N:3](C)[CH3:4]
product: CC([NH2:1])=[CH2:2].C[N:3]=[CH2:4]
bonds: broken C2–N3, C4–H5; formed N1–H5
barrier: 61.2 ± 0.5 kcal/mol
reaction energy: +18.2 ± 0.5 kcal/mol

reactant: CN(C)CC([CH3:1])=[NH:2]
product: CN(C)CC(=[CH2:1])[NH2:2]
bonds: broken C1–H3; formed N2–H3
barrier: 67.1 ± 0.6 kcal/mol
reaction energy: +2.4 ± 0.5 kcal/mol

reactant: CN(C)[CH2:3][C:1](C)=[NH:2]
product: CN(C)[CH3:3].C[C:1]#[N:2]
bonds: broken C1–C3, N2–H4; formed C3–H4
barrier: 78.8 ± 0.6 kcal/mol
reaction energy: +6.9 ± 0.5 kcal/mol

reactant: CN(C[C:1](C)=[NH:2])[CH3:3]
product: CN1C[C:1](C)([NH2:2])[CH2:3]1
bonds: broken C3–H4; formed C1–C3, N2–H4
barrier: 95.7 ± 0.5 kcal/mol
reaction energy: +8.2 ± 0.5 kcal/mol

reactant: CN(C)C[C:2]([CH3:1])=[NH:3]
product: CN(C)C[C:2]#[N:3].[CH4:1]
bonds: broken C1–C2, N3–H4; formed C1–H4
barrier: 100.8 ± 0.6 kcal/mol
reaction energy: +5.3 ± 0.5 kcal/mol

---

reactant: CC(C(=O)/C=[CH:1]/C)[NH2:2]
product: C[C@@H]1C([O-])=C[C@H:1](C)[NH2+:2]1
bonds: formed C1–N2
barrier: 35.8 ± 0.6 kcal/mol
reaction energy: +25.7 ± 0.6 kcal/mol

reactant: C/[CH:1]=C/[C:2](=O)[CH:3](C)[NH2:4]
product: C[CH2:1]C=[C:2]=O.C[CH:3]=[NH:4]
bonds: broken C2–C3, N4–H5; formed C1–H5
barrier: 65.3 ± 0.6 kcal/mol
reaction energy: +26.6 ± 0.6 kcal/mol

reactant: C/C=C/C(=[O:1])[CH:2](C)N
product: C/C=C/C([OH:1])=[C:2](/C)N
bonds: broken C2–H3; formed O1–H3
barrier: 68.0 ± 0.6 kcal/mol
reaction energy: +8.0 ± 0.6 kcal/mol

reactant: C/C=[CH:1]/C(C(C)N)=[O:2]
product: CC=[C:1]=C(C(C)N)[OH:2]
bonds: broken C1–H3; formed O2–H3
barrier: 71.8 ± 0.6 kcal/mol
reaction energy: +25.1 ± 0.6 kcal/mol

reactant: CC(C(=O)/[CH:2]=[CH:1]/C)[NH2:3]
product: C[C@@H]1C(=O)[C@@H:2]([CH2:1]C)[NH:3]1
bonds: broken N3–H4; formed C1–H4, C2–N3
barrier: 72.6 ± 2.1 kcal/mol
reaction energy: +9.8 ± 0.6 kcal/mol

reactant: C/C=C/[C:1](=O)[CH:2](C)[NH2:3]
product: C/C=C/[CH:1]=O.C[CH:2]=[NH:3]
bonds: broken C1–C2, N3–H4; formed C1–H4
barrier: 98.1 ± 0.6 kcal/mol
reaction energy: +22.5 ± 0.6 kcal/mol

---

reactant: C1CN[NH:1]C1.O/C=N\C=C=[CH2:2]
product: O/C=N\C=[C-]\[CH2:2][NH+:1]1CCCN1
bonds: formed N1–C2
barrier: 21.6 ± 0.8 kcal/mol
reaction energy: +19.9 ± 0.8 kcal/mol

reactant: C1CN[NH:1]C1.C=C=C/[N:2]=[CH:3]\O
product: C=C=C[NH:2][CH:3](O)[N:1]1CCCN1
bonds: broken N1–H4; formed N1–C3, H4–N2
barrier: 33.5 ± 0.8 kcal/mol
reaction energy: -15.7 ± 0.8 kcal/mol

reactant: C1CN[NH:1]C1.C=C=C/N=[CH:2]\[OH:3]
product: C=C=C/N=[CH:2]\[N:1]1CCCN1.[OH2:3]
bonds: broken N1–H4, C2–O3; formed N1–C2, H4–O3
barrier: 39.0 ± 0.8 kcal/mol
reaction energy: -7.6 ± 0.8 kcal/mol

---

reactant: CC(=C(\C)[NH2:2])/C(O)=[CH:1]/C
product: CC(/C(C)=C(/O)[CH2:1]C)=[NH:2]
bonds: broken N2–H3; formed C1–H3
barrier: 26.2 ± 0.6 kcal/mol
reaction energy: -1.8 ± 0.6 kcal/mol

---

reactant: C[C@H](O[C:2](F)=[CH2:1])[C@@:3](C)([NH2:4])[OH:5]
product: C[C@H](O[C@@:2](F)([CH3:1])[NH2:4])[C:3](C)=[O:5]
bonds: broken C3–N4, O5–H6; formed C1–H6, C2–N4
barrier: 39.2 ± 0.7 kcal/mol
reaction energy: -16.9 ± 0.7 kcal/mol

reactant: C=C(F)O[C@@H](C)[C@@:1](C)([NH2:2])[OH:3]
product: C=C(F)OC(C)[C:1](C)=[O:3].[NH3:2]
bonds: broken C1–N2, O3–H4; formed N2–H4
barrier: 41.0 ± 0.7 kcal/mol
reaction energy: +12.0 ± 0.7 kcal/mol

reactant: C[C@](N)(O)[C@@H:3]([O:2]C(F)=[CH2:1])[CH3:4]
product: CC(N)(O)[CH:3]=[CH2:4].FC([CH3:1])=[O:2]
bonds: broken O2–C3, C4–H5; formed C1–H5
barrier: 44.2 ± 0.7 kcal/mol
reaction energy: -3.9 ± 0.7 kcal/mol

reactant: C[C@H](O[C:2](F)=[CH2:1])[C@](C)(O)[NH2:3]
product: C[C@@H]1O[C@@:2](F)([CH3:1])[NH:3][C@@]1(C)O
bonds: broken N3–H4; formed C1–H4, C2–N3
barrier: 54.8 ± 0.7 kcal/mol
reaction energy: -24.6 ± 0.7 kcal/mol

reactant: C=C(F)O[C@@H:1](C)[C@@:2](C)(N)[OH:3]
product: C=C(F)O/[C:1](C)=[C:2](/C)N.[OH2:3]
bonds: broken C1–H4, C2–O3; formed O3–H4
barrier: 57.9 ± 0.7 kcal/mol
reaction energy: +16.2 ± 0.7 kcal/mol

---

reactant: C([O:3][CH2:2][BH2:1])#[C:4]S[C:5]#[CH:6]
product: C(=[O:3])=[C:4]1S/[C:5]1=[CH:6]/[BH:1][CH3:2]
bonds: broken B1–H7, C2–O3; formed B1–C6, C2–H7, C4–C5
barrier: 20.8 ± 0.6 kcal/mol
reaction energy: -63.6 ± 0.6 kcal/mol

reactant: C#CSC#[C:2]OC[BH2:1]
product: C#CS[C][CH:2]1OC[BH:1]1
bonds: broken B1–H3; formed B1–C2, C2–H3
barrier: 23.3 ± 0.6 kcal/mol
reaction energy: +14.9 ± 0.6 kcal/mol

reactant: C#CS[C:4]#C[O:3][CH2:2][BH2:1]
product: C#CS[CH:4]=C=[O:3].[BH:1]=[CH2:2]
bonds: broken B1–H5, C2–O3; formed C4–H5
barrier: 36.1 ± 0.6 kcal/mol
reaction energy: -0.1 ± 0.6 kcal/mol

---

reactant: FC1=C([SiH3])[CH2:1][CH2:2][CH2:3][O:4]1
product: FC(C([SiH3])=[CH2:1])=[O:4].[CH2:2]=[CH2:3]
bonds: broken C1–C2, C3–O4
barrier: 44.2 ± 0.6 kcal/mol
reaction energy: +17.5 ± 0.6 kcal/mol

reactant: FC1=C([SiH3])C[CH2:1][CH2:2][O:3]1
product: F/C(=C(\[SiH3])C[CH:1]=[CH2:2])[OH:3]
bonds: broken C1–H4, C2–O3; formed O3–H4
barrier: 71.7 ± 0.6 kcal/mol
reaction energy: +12.4 ± 0.6 kcal/mol

---

reactant: CC(=O)[C@@H](CO)[C@H:1]([OH:2])[O:3]N
product: CC(=O)C(CO)[CH:1]=[O:2].N[OH:3]
bonds: broken C1–O3, O2–H4; formed O3–H4
barrier: 48.7 ± 0.7 kcal/mol
reaction energy: +16.4 ± 0.7 kcal/mol

---

reactant: CCS[P:1]1C[O:2]1.NPS[CH:3]1C[NH:4]1
product: CCS[P:1]1C[O:2][CH:3](SPN)C[NH:4]1
bonds: broken P1–O2, C3–N4; formed P1–N4, O2–C3
barrier: 49.8 ± 0.8 kcal/mol
reaction energy: -43.7 ± 0.9 kcal/mol

---

reactant: N=C(C(F)=[NH:2])[OH:1]
product: N=C(C(F)=[NH2+:2])[O-:1]
bonds: broken O1–H3; formed N2–H3
barrier: 24.1 ± 0.4 kcal/mol
reaction energy: +22.7 ± 0.4 kcal/mol

reactant: N=C(F)C(=[NH:1])[OH:2]
product: N=C(F)C([NH2:1])=[O:2]
bonds: broken O2–H3; formed N1–H3
barrier: 39.6 ± 0.4 kcal/mol
reaction energy: -12.5 ± 0.4 kcal/mol

reactant: N=C([OH:1])[C:2](=N)[F:3]
product: N=C([O-:1])[C:2]#[NH+].[FH:3]
bonds: broken O1–H4, C2–F3; formed F3–H4
barrier: 40.7 ± 0.4 kcal/mol
reaction energy: +49.3 ± 0.5 kcal/mol

reactant: N=C(O)[C:1](=[NH:2])[F:3]
product: N=C(O)[C:1]#[N:2].[FH:3]
bonds: broken C1–F3, N2–H4; formed F3–H4
barrier: 63.7 ± 0.4 kcal/mol
reaction energy: +8.2 ± 0.4 kcal/mol

reactant: N=C(F)[C:2](=[NH:1])[OH:3]
product: N=C(F)[C:2]#[N:1].[OH2:3]
bonds: broken N1–H4, C2–O3; formed O3–H4
barrier: 70.6 ± 0.4 kcal/mol
reaction energy: +17.4 ± 0.4 kcal/mol

---

reactant: NS[CH:1]1[O:2][NH:3][O:4]1.O[SiH2:5]S
product: NS[CH:1]=[O:2].O[SiH:5](S)[O:4][NH2:3]
bonds: broken C1–O4, O2–N3, Si5–H6; formed N3–H6, O4–Si5
barrier: 29.7 ± 0.7 kcal/mol
reaction energy: -90.3 ± 0.7 kcal/mol

reactant: N1OC(S[NH2:1])O1.O[SiH2:2]S
product: O[SiH:2](S)[NH:1]SC1ONO1.[H:3][H:4]
bonds: broken N1–H3, Si2–H4; formed N1–Si2, H3–H4
barrier: 47.3 ± 0.7 kcal/mol
reaction energy: -14.6 ± 0.6 kcal/mol

---

reactant: C/C(=N/[CH:3](C)[S:4]C)[O:2][CH2:1]C
product: CC(/N=[CH:3]/C)=[O:2].C[CH2:1][S:4]C
bonds: broken C1–O2, C3–S4; formed C1–S4
barrier: 63.6 ± 0.7 kcal/mol
reaction energy: +2.9 ± 0.7 kcal/mol

reactant: CCO/[C:1](C)=[N:2]\C(C)S[CH3:3]
product: CCO[C@:1]1(C)[NH:2][C@@H](C)S[CH2:3]1
bonds: broken C3–H4; formed C1–C3, N2–H4
barrier: 64.0 ± 0.7 kcal/mol
reaction energy: -10.6 ± 0.7 kcal/mol

reactant: CCO/C([CH3:1])=[N:2]\C(C)SC
product: CCOC(=[CH2:1])[NH:2]C(C)SC
bonds: broken C1–H3; formed N2–H3
barrier: 65.3 ± 0.7 kcal/mol
reaction energy: +7.3 ± 0.7 kcal/mol

reactant: CCO/C(C)=[N:1]\C(C)[S:2][CH3:3]
product: CCO/C(C)=[N+:1](\C(C)[S-:2])[CH3:3]
bonds: broken S2–C3; formed N1–C3
barrier: 71.5 ± 0.7 kcal/mol
reaction energy: +27.8 ± 0.7 kcal/mol

reactant: CSC(C)/[N:3]=C(/C)[O:2][CH2:1]C
product: CSC(C)[N:3](C(C)=[O:2])[CH2:1]C
bonds: broken C1–O2; formed C1–N3
barrier: 77.3 ± 0.7 kcal/mol
reaction energy: -16.6 ± 0.7 kcal/mol